Ring opening, calculated barrier and reaction energy (electronic energies, gas phase; closed-shell steps only)

barrier, reaction energy in kcal/mol
CC(C)[C@]12[BH2-][OH+][C@@]1(NO)CC2>>B[C@]1(C(C)C)CC[C@@]1(O)NO  4.0 ± 0.8  3.3 ± 0.8
S=CC1=C2OCC(O2)S1>>[O-]C1=C(C=S)[S+]=CCO1  16.0 ± 2.1  -51.7 ± 2.1
ClC[C@]12OC[C@H]1O2>>ClCC1=[O+][CH-]CO1  43.7 ± 2.1  16.7 ± 2.1
C#COC1(F)C=CC1=C>>C#CO/C(F)=C\C=C=C  46.0 ± 0.6  8.1 ± 0.6
CC(C)c1cocn1>>C#[N+]/C(=C\[O-])C(C)C  54.3 ± 0.6  51.5 ± 0.6
CCN1CSCC(C)C1=S>>C=[N+](CC)C(=S)C(C)C[S-]  65.2 ± 2.2  64.3 ± 2.1